Isomers, calculated energies in kcal/mol (gas phase, electronic energies; best shapes found; ±0.6 kcal/mol)

C=C(/C=C\F)CC1CS1  0.0
C=C(S)CC(=C)/C=C\F  2.4
C=C(/C=C\F)C/C=C\S  3.3